Calculated relative energies of isomers, kJ/mol (gas phase, no zero-point energy; best shapes found; machine-learned potential)

C[C@H]1NB(N)C[C@H]1O  0
CC1NB(N)CCO1  13 ± 2
C=CNB(N)CCO  71 ± 2
C/C=N/B(N)CCO  86 ± 2
C/C=[NH+]/[B-](=N)CCO  226 ± 2

OC1(F)CCSC1  0
CCSCC(=O)F  5 ± 2
CCS/C=C(\O)F  78 ± 2
CCS/C=C(/O)F  100 ± 2

BNC[Si](C)(C)C  0
C[Si](C)(C)C1[BH2-][NH2+]1  92 ± 2
[BH3-]/[NH+]=C\[Si](C)(C)C  123 ± 2

C=CC1C=CCN1  0
C=C/C=N\CC=C  46 ± 2
C1N[C@H]2[C@H]3C[C@@H]1[C@H]32  52 ± 2
C=CC(C=C)N=C  60 ± 2
C=[C-]C1C=CC[NH2+]1  273 ± 2

[S+]#C/N=C\N[S-]  0
[S+]#C/N=C/N[S-]  16 ± 2
[S-]c1c[nH+]sn1  28 ± 2
[S-]C12[N+]#S13NC23  212 ± 2
S=C1C2NSN12  258 ± 2

C[C@H]1[C@H](C)CC(C)(C)[C@@H]1Br  0
C/C=C(\Br)C(C)(C)CCC  76 ± 3
CCC[C@]1(C)C[C@]1(Br)CC  110 ± 3

CC[C@](C)(O)[C@H](C)/C=N/O  0
CCC(C)(O)/C(C)=C/NO  57 ± 3
CC[C@](C)(O)[C@H](C)CN=O  70 ± 3

O=C1C(=S)SN=C2CC12  0
S=C1SN=C2CC=C1O2  86 ± 3
O=C1CC=C=C([S-])[S+]=N1  124 ± 9
S=C1SN[C@]23C=C[C@]12O3  138 ± 3
SC1=c2ccc(o2)=NS1  146 ± 3

CC1=COC=CC1C  0
C#C[C@H](C)[C@H](C)C=O  96 ± 1
C#CC(C)/C(C)=C\O  130 ± 1
CC=C=CO/C=C/C  167 ± 1
CC1=C=COCC1C  182 ± 1
CC1=C=C[C@H](O)[C@H]1C  255 ± 8

O=C=NN(CF)S/N=C\O  0
O=C(/N=N/CF)/C(O)=N\S  26 ± 9
[O-]/C(=N\[NH+]=C\F)C(O)N=S  107 ± 9
O=C(/N=N/CF)C(O)N=S  128 ± 9